Computed activation energies (electronic energies, gas phase; relative to separate molecules; closed-shell steps only; ±4 kJ/mol)

# CB(N)O.OC/C(Br)=N/P
* Br.CB(N)O/C(CO)=N\P, barrier 116 kJ/mol
# Nc1ccc(CC(=O)NO)cc1
* Nc1ccc(/C=C(/O)NO)cc1, barrier 281 kJ/mol
* NC1=CC2C(=CC1)CC(=O)N2O, barrier 288 kJ/mol
* Cc1ccc(N)cc1.O=C=NO, barrier 354 kJ/mol